Isomers by computed energy, eV (gas phase, electronic energies; best shapes found)

C/C=[O+]/C(F)(F)F < CC(F)[O+]=C(F)F < C=C[OH+]C(F)(F)F
0.00, 0.32 ± 0.02, 0.97 ± 0.02

C=CC(C)OPC < CPOC1(C)CC1 < CC[C-](C)/[O+]=P/C
0.00, 0.26 ± 0.02, 1.01 ± 0.02

C=NC1=NCCN(CC)C1=N < CCN(C#N)CCN=C=NC < [CH]/N=C1\NCCN(CC)C1=N < C=NC1=C([NH-])[NH+](CC)CC=N1
0.00, 0.58 ± 0.03, 1.54 ± 0.03, 1.70 ± 0.03

C/C=C(\C)F < C=CC(C)F < C=C(C)CF < CC1(F)CC1 < C[C@@H]1C[C@@H]1F
0.00, 0.13 ± 0.02, 0.17 ± 0.02, 0.40 ± 0.02, 0.57 ± 0.02